Lowest calculated barriers found (gas phase, electronic energies; reactants and products apart; ±0.02 eV)

Reactant: C=C1C=CC1=O.S=C1C=N1
Product: C=C1C(=O)[C@@H]2[C@@H]3N=C3S[C@H]12
Barrier: 0.57 eV
Reaction energy: -1.09 eV

Reactant: C=C1C=CC1=O.S=C1C=N1
Product: O=C1C2=C[C@@H]1S[C@@]1(C=N1)C2
Barrier: 1.18 eV
Reaction energy: -0.03 eV

Reactant: C=C1C=CC1=O.S=C1C=N1
Product: O=C1C2=C[C@@H]1[C@]1(C=N1)SC2
Barrier: 1.32 eV
Reaction energy: -0.04 eV

Reactant: C=C1C=CC1=O.S=C1C=N1
Product: C=C1C2=C[C@@H]1N1C(=S)[C@@H]1O2
Barrier: 1.66 eV
Reaction energy: 1.58 eV

Reactant: C=C1C=CC1=O.S=C1C=N1
Product: O=C1CC=C1CC1=NC1=S
Barrier: 2.14 eV
Reaction energy: -1.48 eV

Reactant: NC/C=N/CCN
Product: NCC1NCCN1
Barrier: 2.33 eV
Reaction energy: -0.33 eV

Reactant: NC/C=N/CCN
Product: C=N.C=NCCN
Barrier: 2.37 eV
Reaction energy: 1.15 eV

Reactant: NC/C=N/CCN
Product: C=N.[CH]NCCN
Barrier: 2.65 eV
Reaction energy: 2.72 eV

Reactant: NC/C=N/CCN
Product: C=C/N=C/CN.N
Barrier: 2.91 eV
Reaction energy: 0.57 eV

Reactant: NC/C=N/CCN
Product: NCC/N=[C-]/C[NH3+]
Barrier: 2.91 eV
Reaction energy: 2.89 eV

Reactant: NC/C=N/CCN
Product: N/C=C/NCCN
Barrier: 2.94 eV
Reaction energy: 0.20 eV